Reactions found by calculation (gas phase, no zero-point energy; products apart, ions in contact; closed-shell steps only; machine-learned potential)

CC1=[N:1]C[C@@](C)(NN)[C@@H](C)[NH:2]1 → CC1=[N:2][C@H](C)[C@](C)(NN)C[NH:1]1 (rearrangement): broken N2–H3; formed N1–H3; Ea = 215 ± 3 kJ/mol, ΔE 2 ± 3 kJ/mol

C[C@H]1N[C:1](C)=[N:2]C[C@@]1(C)N[NH2:3] → C[C@H]1N[C@:1]2(C)[NH:2]C[C@@]1(C)N[NH:3]2 (rearrangement): broken N3–H4; formed C1–N3, N2–H4; Ea = 221 ± 3 kJ/mol, ΔE 11 ± 3 kJ/mol

CC1=N[CH2:1][C@@:2](C)([NH:3]N)[C@@H](C)N1 → C/C(=N/[CH3:1])NC(C)/[C:2](C)=[N:3]\N (rearrangement): broken C1–C2, N3–H4; formed C1–H4; Ea = 426 ± 3 kJ/mol, ΔE 73 ± 3 kJ/mol

---

O=[C:1]=C1NC=C[CH2:2]1 → O=[CH:1]c1[nH]cc[cH:2]1 ([1,3] hydrogen shift): broken C2–H3; formed C1–H3; Ea = 252 ± 2 kJ/mol, ΔE -174 ± 2 kJ/mol

O=[C:1]=[C:2]1CC=C[NH:3]1 → O=[C:1]1[CH:2]2CC=C[N:3]12 (rearrangement): broken N3–H4; formed C1–N3, C2–H4; Ea = 252 ± 2 kJ/mol, ΔE 22 ± 2 kJ/mol

O=[C:1]=[C:2]1CC=C[NH:3]1 → C1=C[N:3]=[CH:2]C1.[O+]#[C-:1] (loss of carbon monoxide): broken C1–C2, N3–H4; formed C2–H4; Ea = 268 ± 2 kJ/mol, ΔE -68 ± 2 kJ/mol

O=C=[C:1]1NC=C[CH2:2]1 → [O-]C#[C:1]/[NH+]=C\C=[CH2:2] (ring opening): broken C1–C2; Ea = 292 ± 9 kJ/mol, ΔE 118 ± 2 kJ/mol

---

CC[N:1](C(ON=O)=[O:4])[O:2][CH3:3] → CC/[N:1]=C(\ON=O)[OH:4].[O:2]=[CH2:3] (loss of formaldehyde): broken N1–O2, C3–H5; formed O4–H5; Ea = 213 ± 3 kJ/mol, ΔE -32 ± 3 kJ/mol

CON(C[CH3:1])C(=O)[O:2][N:3]=O → CON(C[CH2:1][N:3]=O)C(=O)[OH:2] (rearrangement): broken C1–H4, O2–N3; formed C1–N3, O2–H4; Ea = 273 ± 3 kJ/mol, ΔE -52 ± 3 kJ/mol

CCN(C(=O)[O:3][N:4]=O)[O:1][CH3:2] → CCN(C(=O)[O:3][CH3:2])[O:1][N:4]=O (rearrangement): broken O1–C2, O3–N4; formed O1–N4, C2–O3; Ea = 281 ± 3 kJ/mol, ΔE -40 ± 3 kJ/mol

---

C#CC(F)([C:1]#[CH:2])[CH:3]=C(C)[CH3:4] → C#C[C@]1(F)[C:1](=[CH2:2])[C@@H:3]1C(C)=[CH2:4] (rearrangement): broken C4–H5; formed C1–C3, C2–H5; Ea = 194 ± 3 kJ/mol, ΔE -2 ± 3 kJ/mol

C#CC(F)([C:1]#[CH:2])[CH:3]=C(C)[CH3:4] → C#C[C@]1(F)[C:1](=[CH2:2])[C@H:3]1C(C)=[CH2:4] (rearrangement): broken C4–H5; formed C1–C3, C2–H5; Ea = 222 ± 3 kJ/mol, ΔE 4 ± 3 kJ/mol

C#C[C:1](F)(C=C(C)[CH3:3])[C:2]#C → C#C/[C:1](F)=C/C(C)=[CH2:3].C#[CH:2] (loss of acetylene): broken C1–C2, C3–H4; formed C2–H4; Ea = 355 ± 3 kJ/mol, ΔE 64 ± 3 kJ/mol

---

C[CH:1](N)[O:2]C(F)=S → C[CH:1]=[NH2+].FC([S-])=[O:2] (dissociation): broken C1–O2; Ea = 38 ± 2 kJ/mol, ΔE 28 ± 2 kJ/mol

N[CH:2]([CH3:1])[O:3]C(F)=[S:4] → FC(=[O:3])[SH:4].N[CH:2]=[CH2:1] (fragmentation): broken C1–H5, C2–O3; formed S4–H5; Ea = 81 ± 2 kJ/mol, ΔE 55 ± 2 kJ/mol

CC(O[C:2](F)=[S:3])[NH2:1] → C[C@@H]1O[C@@:2](F)([SH:3])[NH:1]1 (rearrangement): broken N1–H4; formed N1–C2, S3–H4; Ea = 216 ± 2 kJ/mol, ΔE 72 ± 2 kJ/mol

C[CH:1]([NH2:2])[O:3][C:4](F)=S → C[CH:1]=[O:3].F[C:4](=S)[NH2:2] (loss of acetaldehyde): broken C1–N2, O3–C4; formed N2–C4; Ea = 219 ± 2 kJ/mol, ΔE 40 ± 2 kJ/mol

C[CH:1](N)[O:2][C:3](F)=S → C[C:1](N)=[O:2].F[CH:3]=S (fragmentation): broken C1–H4, O2–C3; formed C3–H4; Ea = 256 ± 2 kJ/mol, ΔE 30 ± 2 kJ/mol

---

NC1[C:1](O)=C[N:2]([NH2:3])[CH:4]=[C:5]1Cl → N[C@H]1[C@:1]2(O)C=[N:2][C@@H:4]([NH2:3])[C@:5]12Cl (rearrangement): broken N2–N3; formed C1–C5, N3–C4; Ea = 254 ± 9 kJ/mol, ΔE -30 ± 3 kJ/mol

NC1C(Cl)=CN(N)[CH:2]=C1[OH:1] → NC1C(Cl)=CN(N)[CH2:2]C1=[O:1] ([1,3] hydrogen shift): broken O1–H3; formed C2–H3; Ea = 284 ± 3 kJ/mol, ΔE -3 ± 3 kJ/mol

NC1C(O)=CN([NH2:1])[CH:2]=C1Cl → NC1C(O)=CN([NH3+:1])[C-:2]=C1Cl ([1,3] hydrogen shift): broken C2–H3; formed N1–H3; Ea = 287 ± 3 kJ/mol, ΔE 282 ± 3 kJ/mol

NC1C(Cl)=CN([NH2:2])C=[C:1]1O → N[C@@H]1C(Cl)=C[N+]([NH-:2])=C[C@H:1]1O ([1,4] hydrogen shift): broken N2–H3; formed C1–H3; Ea = 329 ± 3 kJ/mol, ΔE 103 ± 3 kJ/mol

N[CH:1]1C(O)=C[N:2](N)[CH:3]=[C:4]1Cl → Cl[C:4]#[CH:3].N/[CH:1]=C(O)/C=[N:2]/N (retro-[4+2] cycloaddition): broken C1–C4, N2–C3; Ea = 335 ± 3 kJ/mol, ΔE 211 ± 3 kJ/mol